Easiest reactions found, calculated (gas phase, electronic energies; relative to separate molecules; products apart, ions in contact; closed-shell steps only; machine-learned potential)

F[C@@H](N=S)[C@@H]1CO1

| product | reaction energy (kcal/mol) | barrier (kcal/mol) | kind |
|---|---|---|---|
| O=CCS/N=C/F | -41.2 ± 2.1 | 31.6 ± 2.1 |  |
| O=CCC(F)N=S | -22.9 ± 2.1 | 62.4 ± 2.1 |  |

CCC(=S)OCN(C)O

| product | reaction energy (kcal/mol) | barrier (kcal/mol) | kind |
|---|---|---|---|
| CCC1(S)OCN(C)O1 | 1.5 ± 0.7 | 34.3 ± 0.6 |  |
| CCC(=S)O/C=N\C.O | -23.7 ± 0.6 | 64.5 ± 0.7 | loss of water |
| C=NCOC(=S)CC.O | -19.8 ± 0.6 | 69.0 ± 0.6 | loss of water |
| CCC(=S)ON(C)CO | 1.2 ± 0.6 | 70.5 ± 0.6 |  |
| CC=C=S.CN(O)CO | 33.0 ± 0.6 | 81.9 ± 0.6 |  |

C[C@@H]1[C@@H](C(=O)F)[C@]1(C)O

| product | reaction energy (kcal/mol) | barrier (kcal/mol) | kind |
|---|---|---|---|
| C=C(O)C(C)/C=C(\O)F | 16.3 ± 0.6 | 36.9 ± 0.6 |  |
| CC(=O)C(C)CC(=O)F | -19.6 ± 0.6 | 37.8 ± 0.7 |  |
| C/C(O)=C(C)\C=C(/O)F | 13.0 ± 0.6 | 51.8 ± 0.6 |  |
| CC(=O)C(C)/C=C(/O)F | 6.0 ± 0.6 | 53.0 ± 0.6 |  |
| C[C@@H]1C(=C=O)[C@]1(C)O.F | 41.7 ± 0.6 | 61.6 ± 0.6 | loss of hydrogen fluoride |
| C[C@H](F)[C@@](C)(O)C=C=O | 11.1 ± 0.6 | 69.4 ± 0.6 |  |
| CC1=C(C(=O)F)C1C.O | 38.5 ± 0.6 | 75.3 ± 0.6 | loss of water |
| C=CC(C)(O)CC(=O)F | -4.2 ± 0.6 | 79.2 ± 0.7 |  |
| C[C@@H]1/C(=C(/O)F)[C@]1(C)O | 37.6 ± 0.6 | 83.4 ± 0.6 | [1,3] hydrogen shift |

CC/C=C(/C#N)C(C)O

| product | reaction energy (kcal/mol) | barrier (kcal/mol) | kind |
|---|---|---|---|
| CC=O.CCC=C=C=N | 53.5 ± 0.6 | 59.6 ± 0.6 | loss of acetaldehyde |
| C/C=C/C(C#N)=C\C.O | 7.8 ± 0.6 | 64.2 ± 0.6 | loss of water |
| CCC[C@@]1(C#N)O[C@@H]1C | 11.0 ± 0.6 | 76.8 ± 0.6 |  |
| CC/C=C1/[C]NOC1C | 64.3 ± 0.6 | 78.0 ± 0.6 |  |
| C=CO.CCC=C=C=N | 62.8 ± 0.6 | 79.3 ± 0.6 |  |
| CC/C=C1/C(=N)OC1C | 12.6 ± 0.6 | 80.2 ± 0.7 |  |
| CC/C=C/C#N.CC=O | 13.7 ± 0.6 | 85.4 ± 0.6 | loss of acetaldehyde |

PCC1N=NO1

| product | reaction energy (kcal/mol) | barrier (kcal/mol) | kind |
|---|---|---|---|
| N#N.O=CCP | -80.8 ± 0.4 | 21.8 ± 0.4 | retro-[2+2] cycloaddition |
| O=N/N=C/CP | 0.6 ± 0.4 | 27.8 ± 0.5 | ring opening |
| O=N/N=C\CP | 3.4 ± 0.4 | 34.6 ± 0.6 | ring opening |
| C1=NNO1.C=P | 37.7 ± 0.4 | 53.3 ± 0.5 |  |
| PCC1=[NH+][N-]O1 | 26.4 ± 0.4 | 58.5 ± 0.5 | [1,2] hydrogen shift |

C=NPCC.CPC(C)CN

| product | reaction energy (kcal/mol) | barrier (kcal/mol) | kind |
|---|---|---|---|
| CCPNCNCC(C)PC | -19.2 ± 0.8 | 30.5 ± 0.8 | addition |
| CCPNCP(C)C(C)CN | -25.1 ± 0.8 | 67.8 ± 0.8 | addition |

[C-]#[N+]CC(=N)C=C=NN

| product | reaction energy (kcal/mol) | barrier (kcal/mol) | kind |
|---|---|---|---|
| NN=C=CC1=NC=NC1 | -22.6 ± 0.6 | 51.7 ± 0.6 |  |
| [C-]#[N+]CC1=NC1/C=N/N | 14.7 ± 0.6 | 54.4 ± 0.6 |  |
| N=C(C=C=NN)C1C=N1 | 18.0 ± 0.6 | 61.1 ± 0.6 |  |
| C=C=NN.[C-]#[N+]CC#N | 18.2 ± 0.6 | 76.1 ± 0.7 |  |
| N=C=C=C=NN.[CH]N=C | 69.9 ± 0.6 | 90.2 ± 0.6 |  |
| N#CC=C=NN.[C-]#[N+]C | 9.0 ± 0.6 | 101.0 ± 0.6 |  |

O=C(OC[SiH3])OCc1cccs1

| product | reaction energy (kcal/mol) | barrier (kcal/mol) | kind |
|---|---|---|---|
| C=C1SC=CC1OC(=O)OC[SiH3] | 19.1 ± 0.8 | 49.4 ± 0.8 | [3,3] sigmatropic shift |
| c1csc(COC2OC[SiH2]O2)c1 | -14.0 ± 0.8 | 50.2 ± 0.9 |  |
| C=[SiH2].O=C(O)OCc1cccs1 | 28.2 ± 0.8 | 65.8 ± 0.8 |  |
| O=C1CO1.[SiH3]OCc1cccs1 | 23.6 ± 0.8 | 69.9 ± 0.9 |  |

CC(C)(Cl)NCC[SiH3]

| product | reaction energy (kcal/mol) | barrier (kcal/mol) | kind |
|---|---|---|---|
| CC(C)=[NH+]CC[SiH3].[Cl-] | 4.9 ± 0.6 | 15.8 ± 0.6 | dissociation |
| C=C(C)NCC[SiH3].Cl | 19.9 ± 0.6 | 23.9 ± 0.6 | loss of hydrogen chloride |
| C=C.CC(C)(Cl)N[SiH3] | 9.1 ± 0.6 | 52.3 ± 0.6 | loss of ethylene |
| C=C[SiH3].CC(C)(N)Cl | 18.4 ± 0.6 | 67.4 ± 0.6 |  |

CS/C=C/C(C)(O)S

| product | reaction energy (kcal/mol) | barrier (kcal/mol) | kind |
|---|---|---|---|
| CS/C=C/C(C)=S.O | 5.5 ± 0.6 | 38.4 ± 0.6 | loss of water |
| CS/C=C/C(C)=O.S | 4.6 ± 0.6 | 40.0 ± 0.6 | loss of hydrogen sulfide |
| CSC[C@@H]1S[C@]1(C)O | -3.8 ± 0.6 | 55.1 ± 0.6 |  |
| CSC[C@@H]1S[C@@]1(C)O | -3.1 ± 0.6 | 59.5 ± 0.6 |  |
| CSC=C=C(C)S.O | 23.4 ± 0.6 | 76.6 ± 0.6 | loss of water |

OC1=COCC1

| product | reaction energy (kcal/mol) | barrier (kcal/mol) | kind |
|---|---|---|---|
| O=CC1(O)CC1 | 0.3 ± 0.3 | 53.4 ± 2.0 | [1,3] shift of a group |
| O=C1CCOC1 | -13.4 ± 0.2 | 65.9 ± 0.2 | [1,3] hydrogen shift |
| CCOC=C=O | 16.7 ± 0.3 | 87.4 ± 0.2 |  |

COC(=O)OCCF

| product | reaction energy (kcal/mol) | barrier (kcal/mol) | kind |
|---|---|---|---|
| C=CF.COC(=O)O | 14.0 ± 0.6 | 55.3 ± 0.6 |  |
| C=COC(=O)OC.F | 11.7 ± 0.6 | 67.5 ± 0.6 | loss of hydrogen fluoride |
| COCCF.O=C=O | -0.4 ± 0.6 | 71.6 ± 0.6 | loss of carbon dioxide |
| COC1(F)OCCO1 | 9.9 ± 0.6 | 82.6 ± 0.7 |  |
| COC(=O)OC(C)F | -8.1 ± 0.6 | 86.0 ± 0.6 |  |
| CO[C@@]1(O)OC[C@H]1F | 29.3 ± 0.6 | 91.2 ± 0.6 |  |
| C=O.O[C]OCCF | 70.4 ± 0.6 | 108.5 ± 0.6 | loss of formaldehyde |
| C=O.COC(=O)CF | 27.5 ± 0.6 | 113.5 ± 0.6 | loss of formaldehyde |